Loss of hydrogen fluoride, calculated (gas phase, electronic energies; reactants and products apart; closed-shell steps only; from a machine-learned potential, ±2 kJ/mol)

barrier, reaction energy in kJ/mol
OC1(F)CNC1.OCC[SiH3] | F.O=C1CNC1.OCC[SiH3] | 140 | 33
C[C@]1(F)CON[C@H]1Br | C=C1CONC1Br.F | 281 | 61
CSC1(F)CCN1 | CSC1=CCN1.F | 177 | 93
C[C@]1(F)CON[C@H]1Br | CC1=CONC1Br.F | 288 | 21
FC1(S)CCN1 | F.SC1=CCN1 | 192 | 92
C#C/C(CN)=C(\CN)CF | C#C/C(=C\N)C(=C)CN.F | 267 | -4
FC1(S)CCN1 | F.S=C1CCN1 | 122 | -10
CC/N=C(\F)CCSN | CC/N=C1/CCSN1.F | 163 | 19
CN[C@H]1C=C[C@@H](F)O1 | C/N=C/C=C\C=O.F | 141 | 74
COC(CBr)CCF | C=CC(CBr)OC.F | 258 | 50